Calculated reactions (gas phase, electronic energies; closed-shell steps only; machine-learned potential)

product, barrier (kJ/mol)

Reactions of CCC(SS)(SC#N)N(C)O
C=NC(CC)(SS)SC#N.O	252 ± 3
CCC1(SS)SC(=N)ON1C	267 ± 3


Reactions of C=NC(=C=NC)N(C)O
C/N=C1\CN=C1N(C)O	97 ± 3
C=NC(=N/C)/C(O)=N/C	126 ± 3
C=[NH+]C(=C=NC)N(C)[O-]	157 ± 9
CC/N=C(\C#N)N(C)O	182 ± 9
C#N.CNC#CN(C)O	236 ± 3